Hydrogen shift, carried by another molecule: 6 computed examples (gas phase, electronic energies; relative to separate molecules; closed-shell steps only; machine-learned potential, ±3 kJ/mol)

barrier in kJ/mol
C=NC(C)=C=N.F[C@H]1[C@H]2CSN12>>C=NC(C)C#N.F[C@H]1[C@H]2CSN12  82
BNC=O.C/N=N/S>>B/N=C/O.C/N=N/S  106
BrC1=NOCC1.CC#CC#CO>>BrC1=NOCC1.CC#CC=C=O  109
C=CC[SiH3].OC1=NCC1>>C=CC[SiH3].O=C1CCN1  204
C#[N+][O-].COS(=O)(=O)OC>>COS(=O)(=O)OC.[C-]#[N+]O  212
C#[N+][O-].COS(=O)(=O)OCF>>COS(=O)(=O)OCF.[C-]#[N+]O  238